Computed reactions and their energies (gas phase, no zero-point energy; products apart; closed-shell steps only; ±0.6 kcal/mol)

From C/C=C(\OCO)SC
1. C=O.CCC(=O)SC; ΔE = -6.6 kcal/mol  (loss of formaldehyde)
2. C/C=C(\O)SC.C=O; ΔE = 12.8 kcal/mol  (loss of formaldehyde)
3. CSC(=O)C(C)CO; ΔE = -27.3 kcal/mol  ([1,3] shift of a group)
From C[Si@H]1C/C(=N/N)C[C@H]1O
1. C=C(C[SiH](C)C=O)NN; ΔE = 16.8 kcal/mol
2. C[Si]1(O)CC/C(=N\N)C1; ΔE = -47.5 kcal/mol
3. C[SiH]1C=C/C(=N\N)C1.O; ΔE = 3.2 kcal/mol  (loss of water)
4. C/C(C[SiH](C)C=O)=N\N; ΔE = 7.6 kcal/mol
From CC#C[C@]1([C@](N)(O)F)CS1
1. CC#CC1(C(N)=O)CS1.F; ΔE = -2.4 kcal/mol  (loss of hydrogen fluoride)
2. CC#CC1(C(=N)O)CS1.F; ΔE = 11.9 kcal/mol  (loss of hydrogen fluoride)
3. CC#CC1(C(=O)F)CS1.N; ΔE = 8.3 kcal/mol  (loss of ammonia)
4. CC=C=C1CS1.NC(=O)F; ΔE = 8.5 kcal/mol
5. C=C=C=C(CS)C(N)(O)F; ΔE = 12.6 kcal/mol
6. CC=C=C1CS1.N=C(O)F; ΔE = 26.7 kcal/mol
7. CC#CC1(C(=N)F)CS1.O; ΔE = 18.5 kcal/mol  (loss of water)
From C=N[C@H]1NCC(=C)[C@@H]1C
1. C=CC(=C)CN/C=N/C; ΔE = 4.3 kcal/mol
2. C=C1CN=CC1C.C=N; ΔE = 14.8 kcal/mol
3. C=NC(=N)C(C)C(=C)C; ΔE = -1.0 kcal/mol
4. C=N/C=N\C/C(C)=C/C; ΔE = 8.9 kcal/mol
5. C[C@H]1C2=CN[C@@H]1N(C)C2; ΔE = 45.8 kcal/mol